Calculated barriers (gas phase, electronic energies; relative to separate molecules; closed-shell steps only; from a machine-learned potential)

CN1CCCN1C

| product | barrier (kcal/mol) | kind |
|---|---|---|
| C=NCCCNC | 63 ± 2 |  |
| CN1CC[CH-][NH+]1C | 96 ± 1 | [1,2] hydrogen shift |

CC1=C(O)C(N)(F)C1

| product | barrier (kcal/mol) | kind |
|---|---|---|
| CC1=C(O)C(=N)C1.F | 40 ± 1 | loss of hydrogen fluoride |
| C=C(C)/C(O)=C(\N)F | 41 ± 1 | ring opening |
| CC(=C=O)CC(N)F | 79 ± 1 |  |

C=CCC(SC)C(=C)N

| product | barrier (kcal/mol) | kind |
|---|---|---|
| C=CCC/C(N)=C\SC | 34 ± 1 | [3,3] sigmatropic shift |
| CSC1CCCCC1=N | 44 ± 1 |  |
| CS[C@@H]1C[C@H](C)CC1=N | 50 ± 1 |  |
| CS[C@@H]1C=CC[C@@]1(C)N | 64 ± 1 |  |
| CSC1=C(N)CCCC1 | 67 ± 1 |  |
| C=C(N)C1CCCCS1 | 101 ± 1 |  |

C=C1CN=C1F.OC1C=NC1

| product | barrier (kcal/mol) | kind |
|---|---|---|
| O[C@@H]1C=N[C@@H]1C[C@@H]1CN=C1F | 28 ± 1 | addition |
| C=C1C=N[C@@]1(F)[C@@H]1NC[C@H]1O | 37 ± 1 | addition |

CC#C[C@@](C)(OC)[C@H](C)F

| product | barrier (kcal/mol) | kind |
|---|---|---|
| C=O.CC=C=C(C)C(C)F | 48 ± 1 | loss of formaldehyde |
| C=CF.CC=C=C(C)OC | 68 ± 1 |  |
| C=C=C=C(C)C(C)F.CO | 70 ± 1 | loss of methanol |
| CC#C[C@H](C)[C@](C)(F)OC | 78 ± 1 |  |

CC=C=C(N)NC

| product | barrier (kcal/mol) | kind |
|---|---|---|
| C=[NH+][C-](N)/C=C/C | 36 ± 1 | [1,4] hydrogen shift |
| C/C=C/C(N)=N/C | 37 ± 1 | [1,3] hydrogen shift |
| C/C=C\C(=N)NC | 45 ± 1 | [1,3] hydrogen shift |
| CC=C=C([NH-])[NH2+]C | 52 ± 1 | [1,3] hydrogen shift |
| CC=C=C([NH3+])[N-]C | 53 ± 1 | [1,3] hydrogen shift |
| C.C#CC(=N)NC | 74 ± 1 | loss of methane |